Calculated relative energies of isomers, kcal/mol (electronic energies, gas phase; best shapes found; from a machine-learned potential, ±0.6 kcal/mol)

isomer,energy
CC(C)CC(O)(F)Br,0.0
C[C@H](Br)[C@](C)(F)CO,5.9
CC(C)C(F)(Br)CO,7.0